Calculated reactions, lowest barriers found (electronic energies, gas phase; reactants and products apart; closed-shell steps only; ±3 kJ/mol)

reaction, barrier, reaction energy (kJ/mol)
CNCP.OBCC=S >> CBO.CNCPC=S  244  -9